Computed reactions, easiest found (gas phase, no zero-point energy; relative to separate molecules)

# CC(OS(C)(=O)=O)C(N)=O
* CC(OS(C)(=O)=O)C(=N)O, barrier 204 ± 3 kJ/mol, reaction energy 57 ± 3 kJ/mol
* CC1OS(C)(=O)(O)NC1=O, barrier 239 ± 3 kJ/mol, reaction energy 181 ± 3 kJ/mol
* C=S1(=O)OC(C)C(N)(O)O1, barrier 250 ± 3 kJ/mol, reaction energy 239 ± 3 kJ/mol
* C/C(OS(C)(=O)=O)=C(/N)O, barrier 288 ± 3 kJ/mol, reaction energy 103 ± 3 kJ/mol
* C=S(=O)(O)OC(C)C(N)=O, barrier 296 ± 3 kJ/mol, reaction energy 194 ± 3 kJ/mol

* * *

# C=C(C)N1SC1Br
* CC1=NC(Br)SC1, barrier 121 ± 9 kJ/mol, reaction energy -173 ± 2 kJ/mol
* C/C(CBr)=N/C=S, barrier 138 ± 9 kJ/mol, reaction energy -108 ± 2 kJ/mol
* CC(C)=NC(=S)Br, barrier 157 ± 9 kJ/mol, reaction energy -130 ± 2 kJ/mol
* C=C(C)/N=C(/S)Br, barrier 167 ± 9 kJ/mol, reaction energy -100 ± 2 kJ/mol

* * *

# C=C1SC12CO2
* S=C1CC12CO2, barrier 136 ± 2 kJ/mol, reaction energy 54 ± 2 kJ/mol
* C=C1OCC1=S, barrier 201 ± 2 kJ/mol, reaction energy -92 ± 2 kJ/mol
* C=C1SC1C=O, barrier 203 ± 9 kJ/mol, reaction energy -129 ± 2 kJ/mol
* C#CC1(S)CO1, barrier 288 ± 2 kJ/mol, reaction energy 18 ± 2 kJ/mol

* * *

# B/C=C(\Br)NO.O=C1OCNO1
* ON/C(Br)=C/BOC1OCNO1, barrier 60 ± 4 kJ/mol, reaction energy -144 ± 4 kJ/mol
* B/C=C(\Br)NOC1(O)OCNO1, barrier 120 ± 4 kJ/mol, reaction energy -9 ± 4 kJ/mol
* B/C=C(\Br)N(O)C(=O)OCNO, barrier 185 ± 4 kJ/mol, reaction energy -8 ± 4 kJ/mol